Calculated reaction path (electronic energies, gas phase; ±0.6 kcal/mol)

COC(=O)c1cnn[nH]1 → COC(=O)c1cn[nH]n1 ([1,5] hydrogen shift)

Reactant (Å):
C 2.0 -1.1 -0.1
C 0.7 -0.6 -0.0
N 0.0 -1.8 0.1
N 0.8 -2.9 0.2
N 2.0 -2.4 0.0
C 0.2 0.7 -0.1
O 0.8 1.7 -0.3
O -1.2 0.7 0.0
C -1.8 1.9 -0.0
H 2.9 -0.5 -0.2
H -1.0 -1.9 0.2
H -2.9 1.7 0.1
H -1.6 2.4 -1.0
H -1.5 2.6 0.8

Transition state (Å), 52.1 kcal/mol above it:
C 1.9 -1.1 -0.3
C 0.6 -0.7 -0.0
N -0.2 -1.8 0.2
N 0.7 -2.9 0.1
N 1.9 -2.5 -0.3
C 0.1 0.7 0.0
O 0.8 1.6 -0.1
O -1.2 0.8 0.2
C -1.7 2.1 0.2
H 2.8 -0.5 -0.4
H -0.3 -2.6 -0.7
H -2.8 2.0 0.4
H -1.5 2.6 -0.7
H -1.3 2.7 1.0

Product (Å), at -2.8 kcal/mol:
C 1.8 -1.1 -0.5
C 0.5 -0.6 -0.2
N -0.3 -1.7 -0.1
N 0.5 -2.7 -0.4
N 1.8 -2.4 -0.6
C 0.1 0.8 0.0
O 0.8 1.7 -0.0
O -1.2 0.9 0.3
C -1.7 2.2 0.5
H 2.7 -0.5 -0.7
H 0.2 -3.6 -0.4
H -2.7 2.2 0.7
H -1.5 2.8 -0.4
H -1.2 2.7 1.4

Bond lengths, start to saddle to product (Å; atoms in order): N3-H11 1.01, 1.25, 2.03; N4-H11 2.04, 1.25, 1.00